NC(=O)C1=CC(=O)NC1=O with 10 partners: lowest calculated barriers found (electronic energies, gas phase; relative to separate molecules; from a machine-learned potential, ±0.04 eV)

| partner | products | barrier (eV) | reaction energy (eV) |
|---|---|---|---|
| formonitrile oxide | NC(=O)[C@@]12ON=C[C@@H]1C(=O)NC2=O | 0.63 | -1.82 |
| phosphaethene | NC1=C2C(=O)NC(=O)C2CPO1 | 0.46 | -1.80 |
| phenol | NC(=O)[C@@]12C(=O)NC(=O)[C@@H]1[C@@H]1C=C[C@H]2C(O)=C1 | 0.92 | -0.15 |
| methyl vinyl ether | CO[C@@H]1COC(N)=C2C(=O)NC(=O)[C@@H]21 | 1.24 | -0.81 |
| acetic acid | CC(=O)O[C@@H]1C(=O)NC(=O)[C@H]1C(N)=O | 1.59 | -0.57 |
| hydrogen fluoride | N/C(O)=C1\C(=O)NC(=O)C1F | 0.91 | +0.04 |
| hydrogen chloride | N/C(O)=C1\C(=O)NC(=O)C1Cl | 0.38 | -0.26 |
| isoprene | CC1=CC[C@@H]2C(=O)NC(=O)[C@]2(C(N)=O)C1 | 0.36 | -2.01 |
| dimethylborane | CB(C)C1(C(N)=O)CC(=O)NC1=O | 0.22 | -1.68 |
| silane | N/C(O[SiH3])=C1/CC(=O)NC1=O | 1.18 | -1.67 |